Isomers, calculated energies in kcal/mol (gas phase, electronic energies; best shapes found; ±0.5 kcal/mol)

isomer,energy
C1=NOC2(CO2)N1,0.0
[O-]/[NH+]=C/N=C1\CO1,29.3
O=NC1N=C1CO,36.7
COC1=NC1N=O,40.4
[O-]N1C=[NH+]C12CO2,40.8
O/N=C1/NC12CO2,49.7
O=N[C@@H]1N[C@@]12CO2,51.5

isomer,energy
N#C/C(CN)=N\N,0.0
N=C1NC/C1=N/N,15.2
N=NC1=C(N)NC1,27.6

isomer,energy
CC1=NNC(N)(N)C1=O,0.0
CC1=C([O-])C(N)([NH3+])N=N1,31.7
C[C@@]12NN[C@@](N)(N1)C2=O,35.0

isomer,energy
C[C@@H]1CN(C(N)=S)[C@@H](C)S1,0.0
C=C(C)SC(C)NC(N)=S,11.2
C[C@@H]1CN(C(=N)S)[C@@H](C)S1,14.3
C/C=C\N(C(N)=S)C(C)S,17.7
C=CCN(C(N)=S)C(C)S,23.7